Computed reactions, easiest found (gas phase, no zero-point energy; reactants and products apart; closed-shell steps only; from a machine-learned potential)

From CO[C@@H]1O[C@@H](Br)N1C
→ C/N=C\OC.O=CBr: reaction energy +2 ± 2 kJ/mol, activation energy 99 ± 2 kJ/mol
→ C/N=C/OC.O=CBr: reaction energy -17 ± 2 kJ/mol, activation energy 141 ± 3 kJ/mol
→ C/N=C\Br.COC=O: reaction energy -49 ± 2 kJ/mol, activation energy 185 ± 2 kJ/mol

From BrCC1C=NO1.N=C(Cl)C=O
→ O=C=C(Cl)N[C@@H]1NO[C@H]1CBr: reaction energy +14 ± 3 kJ/mol, activation energy 207 ± 3 kJ/mol

From CCC1CN=C(C)O1
→ C/C=C/C/N=C(/C)O: reaction energy +63 ± 2 kJ/mol, activation energy 279 ± 3 kJ/mol
→ CCC/C=N\C(C)=O: reaction energy +26 ± 2 kJ/mol, activation energy 282 ± 2 kJ/mol
→ C=C1NCC(CC)O1: reaction energy +63 ± 2 kJ/mol, activation energy 316 ± 2 kJ/mol
→ C/C=C/CNC(C)=O: reaction energy +3 ± 2 kJ/mol, activation energy 317 ± 2 kJ/mol
→ C/C=C\CNC(C)=O: reaction energy +9 ± 2 kJ/mol, activation energy 331 ± 2 kJ/mol
→ C=C=NCC(O)CC: reaction energy +137 ± 2 kJ/mol, activation energy 335 ± 2 kJ/mol
→ CC1=NCC(O)CC1: reaction energy +22 ± 2 kJ/mol, activation energy 422 ± 2 kJ/mol

From CC1[C@@H](C)O[SiH2]O[C@@H]1C
→ C=C[C@@H](C)[C@@H](C)O[SiH2]O: reaction energy +35 ± 3 kJ/mol, activation energy 281 ± 3 kJ/mol
→ C/C=C(/C)C(C)O[SiH2]O: reaction energy +31 ± 3 kJ/mol, activation energy 313 ± 3 kJ/mol
→ C=CO[SiH2]OC(C)CC: reaction energy +76 ± 3 kJ/mol, activation energy 469 ± 3 kJ/mol

From O=C(S)C1(O)CS1
→ O=C1CSC1(O)S: reaction energy +23 ± 2 kJ/mol, activation energy 104 ± 2 kJ/mol
→ OC(=S)C1(O)CS1: reaction energy +9 ± 2 kJ/mol, activation energy 138 ± 2 kJ/mol
→ O=C(S)C(=O)CS: reaction energy -26 ± 2 kJ/mol, activation energy 155 ± 2 kJ/mol
→ O=C1CSC1=O.S: reaction energy +34 ± 2 kJ/mol, activation energy 173 ± 2 kJ/mol
→ O=C1SCC1(O)S: reaction energy -15 ± 2 kJ/mol, activation energy 177 ± 2 kJ/mol
→ O=C(S)/C(O)=C\S: reaction energy +3 ± 2 kJ/mol, activation energy 181 ± 2 kJ/mol
→ C=[S+]/C(O)=C(\[O-])S: reaction energy +142 ± 2 kJ/mol, activation energy 223 ± 9 kJ/mol
→ O=C(S)C(O)C=S: reaction energy +9 ± 2 kJ/mol, activation energy 248 ± 2 kJ/mol
→ CSC(=O)C(=O)S: reaction energy -56 ± 2 kJ/mol, activation energy 349 ± 2 kJ/mol

From C=CC(N)(NO)C(C)(C)NN
→ C=C/C(=N\O)C(C)(C)NN.N: reaction energy +6 ± 3 kJ/mol, activation energy 216 ± 3 kJ/mol
→ C=C/C(=N/O)C(C)(C)NN.N: reaction energy +11 ± 3 kJ/mol, activation energy 218 ± 3 kJ/mol
→ C[C@@H]1ON[C@@]1(N)C(C)(C)NN: reaction energy 0 ± 3 kJ/mol, activation energy 290 ± 3 kJ/mol
→ C[C@@H]1NNC(C)(C)[C@]1(N)NO: reaction energy -74 ± 3 kJ/mol, activation energy 363 ± 3 kJ/mol

From CC[C@@](N)(NN)[C@@H](O)C=S
→ CC/C(=N\N)C(O)C=S.N: reaction energy +42 ± 3 kJ/mol, activation energy 261 ± 3 kJ/mol

From C#CC(C)[SiH3].O=C(O)CF
→ C=C(OC(=O)CF)C(C)[SiH3]: reaction energy -113 ± 3 kJ/mol, activation energy 113 ± 3 kJ/mol
→ CC([SiH3])/C=C/OC(=O)CF: reaction energy -108 ± 3 kJ/mol, activation energy 147 ± 3 kJ/mol
→ C#CC(C)[SiH2]O.O=CCF: reaction energy -75 ± 3 kJ/mol, activation energy 174 ± 3 kJ/mol
→ C#CC(C)[SiH2]OC(=O)CF.[H][H]: reaction energy -72 ± 3 kJ/mol, activation energy 183 ± 3 kJ/mol
→ CC([SiH3])/C=C/O/C(O)=C/F: reaction energy +5 ± 3 kJ/mol, activation energy 204 ± 3 kJ/mol
→ CC([SiH3])=C=COC(O)CF: reaction energy +26 ± 3 kJ/mol, activation energy 225 ± 3 kJ/mol
→ CC([SiH3])C#CC(=O)CF.O: reaction energy +28 ± 3 kJ/mol, activation energy 279 ± 3 kJ/mol